Calculated reaction path (gas phase, electronic energies; ±2 kJ/mol)

[CH2+]c1ccc(Br)cc1 → Br[C+]1C=CCC2=CC21

14
reactant, positions in Å
C 0.990 -0.201 -0.804
C 1.674 0.190 0.311
C 0.944 0.522 1.473
C -0.466 0.466 1.525
C -1.149 0.074 0.411
C -0.444 -0.269 -0.791
C -1.123 -0.651 -1.908
Br 1.864 1.055 2.973
H 1.519 -0.462 -1.711
H 2.752 0.250 0.324
H -0.977 0.729 2.439
H -2.229 0.019 0.418
H -2.204 -0.703 -1.915
H -0.599 -0.910 -2.819

14
transition state, 275 kJ/mol above the reactant
C 0.930 -0.030 -1.160
C 1.369 0.387 0.048
C 0.630 0.645 1.257
C -0.529 0.034 1.596
C -1.291 -0.832 0.687
C -0.989 -0.699 -0.564
C -0.507 -0.099 -1.742
Br 1.471 1.743 2.519
H 1.660 -0.462 -1.833
H 2.447 0.459 0.146
H -1.019 0.253 2.535
H -2.167 -1.367 1.031
H -0.992 0.845 -1.988
H -0.461 -0.765 -2.601

14
product, +240 kJ/mol relative to the reactant
C 0.993 0.028 -1.188
C 1.501 0.132 0.062
C 0.650 0.466 1.175
C -0.701 0.140 1.263
C -1.303 -1.173 0.734
C -1.127 -0.395 -0.248
C -0.481 0.055 -1.475
Br 1.343 1.653 2.407
H 1.666 -0.054 -2.031
H 2.570 0.169 0.216
H -1.347 0.759 1.871
H -1.684 -2.051 1.223
H -0.809 1.040 -1.813
H -0.720 -0.659 -2.266

Changing bonds at start, saddle and product (Å; atoms numbered as listed): C1-C6 1.44, 2.12, 2.36; C1-C7 2.43, 1.55, 1.50; C4-C6 2.43, 2.33, 1.66